Loss of propene, calculated (gas phase, no zero-point energy; products apart; closed-shell steps only; ±0.5 kcal/mol)

(barrier, reaction energy; kcal/mol)
CC1CP1C=S>>C1=PS1.C=CC  27.7  27.4
C=CC[C@@H](O)[C@H](O)C=O>>C=CC.O=CC(O)C=O  43.7  16.7
C=CC[C@@H](O)[C@@H](O)C=O>>C=CC.O=CC(O)C=O  44.5  18.4
COBC(C)C>>BOC.C=CC  47.2  31.9
C=CCC(C)(N)OCN>>C=CC.CC(=N)OCN  54.0  6.0
C=CCP(C)(C)=O>>C=CC.C=[P+](C)[O-]  60.5  44.8
C=C(F)C(F)CCC>>C/C(F)=C/F.C=CC  63.7  27.8
CCC[SiH2]OC(C)C>>C=CC.CCC[SiH2]O  66.7  17.1
CCCC(=O)C(=O)NC>>C=CC.CNC(=O)C=O  70.4  31.6
CCCC(C)(C#N)NC>>C=CC.CNC(C)=C=N  71.5  53.1
CCCN(C)CF>>C=CC.CNCF  79.2  18.9
CC(C)CP(C)(C)=O>>C=CC.C=P(C)(C)O  80.1  59.5